Calculated reactions, lowest barriers found (gas phase, electronic energies; products apart; machine-learned potential)

product, barrier, reaction energy (kcal/mol)

O[C@H]1C=C=N[C@H](S)C1
N=C=CC(O)CC=S	36.6 ± 0.6	-17.5 ± 0.6
C=C=NC(S)CC=O	44.1 ± 0.6	-20.8 ± 0.6
OC1=NC(S)CC=C1	59.8 ± 0.6	-56.1 ± 0.6  ([1,3] shift of a group)
O.SC1C=CC=C=N1	70.1 ± 0.6	10.8 ± 0.6  (loss of water)

C[BH-](C)[NH2+]C(=O)COC(F)(F)F
C[BH-](C)/[NH+]=C(\O)COC(F)(F)F	53.8 ± 0.8	-5.3 ± 0.8  ([1,3] hydrogen shift)
C[BH-](C)[NH2+]C(=O)C=O.FC(F)F	112.6 ± 2.2	18.8 ± 0.8